Calculated relative energies of isomers, kcal/mol (electronic energies, gas phase; best shapes found; machine-learned potential)

CBc1ccc(OC)cc1  0.0
CBC1=CC(C)C(=O)C=C1  8.2 ± 0.7
C=[O+]C1C=CC(=[BH-]C)C=C1  79.7 ± 2.1

OCC1=NO[C@@H]2C=CO[C@H]12  0.0
[O-]/[NH+]=C(/CO)c1ccco1  0.0
O=NC(CO)c1ccco1  12.2 ± 0.7
O=N/C(CO)=C1/C=CCO1  18.4 ± 0.7
O=N[C@@H]1[C@@H](O)[C@@]12C=CCO2  41.6 ± 0.7

C[C@@]1(O)S[C@]1(N)S  0.0
C[C@@]1(O)S[C@@]1(N)S  0.6 ± 0.5
C=C(O)C(N)(S)S  7.3 ± 0.5
C=C(O)C([NH3+])([S-])S  20.5 ± 0.5

CC(N)C#CS/C=C\O  0.0
CC(N)C=C=[S+]/C=C\[O-]  17.3 ± 0.6
CC(N)=C=[C-]/[S+]=C\CO  35.3 ± 0.7

CP(C)C/C(O)=N\O  0.0
CP(C)CC(O)N=O  21.6 ± 0.6
C[PH]1(C)CC(N=O)O1  38.2 ± 0.6

CC(C)(C)BCS(C)(=O)=O  0.0
CC(C)(C)CBS(C)(=O)=O  2.2 ± 0.7
C=[B-](C(C)(C)C)S(C)(=O)=[OH+]  21.5 ± 0.7
CC(C)(C)BC=S(C)(=O)O  22.7 ± 0.7
C=S(=O)(O)CBC(C)(C)C  46.5 ± 0.7